Calculated reaction energies (gas phase, electronic energies; reactants and products apart; closed-shell steps only)

From C#CCC#N.N=C=CN=O

| product | reaction energy (kcal/mol) |
|---|---|
| N#CCc1concc1=N | -80.5 ± 0.7 |
| C#CCC(=N)C(C#N)N=O | -23.3 ± 0.7 |
| C=C(CC#N)C(C#N)N=O | -56.8 ± 0.7 |

From BrC1(Br)CC2CC=C21

| product | reaction energy (kcal/mol) |
|---|---|
| C=CC1=CCC1(Br)Br | -33.7 ± 0.6 |
| BrC(Br)=C1C[C@H]2C[C@@H]12 | -22.3 ± 0.6 |
| BrC1=C2[C@H](C1)C[C@@H]2Br | -4.9 ± 0.6 |
| Br.BrC1=C2C=CC2C1 | 26.1 ± 0.6 |
| C=CC1=C(Br)CC1Br | -38.0 ± 0.6 |

From C=C=CNC=N.NC1OC=CO1

| product | reaction energy (kcal/mol) |
|---|---|
| N=CN/C=C\CNC1OC=CO1 | -34.2 ± 0.8 |

From CCC(F)C/C=C\O

| product | reaction energy (kcal/mol) |
|---|---|
| C/C=C\C/C=C\O.F | 16.9 ± 0.6 |
| CCC(F)CC[C]O | 45.3 ± 0.6 |
| CCC(F)CCC=O | -7.3 ± 0.6 |
| C=CC=O.CCCF | 19.3 ± 0.6 |

From C=C1/C(=N\N)C(N)C1(C)C

| product | reaction energy (kcal/mol) |
|---|---|
| CC1=C(N=N)C(N)C1(C)C | 4.3 ± 0.7 |
| CC(=C=NN)C(C)(C)C=N | 7.7 ± 0.7 |
| C=C(C#N)C(C)(C)C=N.N | -22.6 ± 0.7 |
| C=C1[C-]([NH+]=N)C(N)C1(C)C | 19.7 ± 0.7 |

From CC1(C)CNCC(=O)C1(C)Br

| product | reaction energy (kcal/mol) |
|---|---|
| Br.C=C1C(=O)CNCC1(C)C | 21.1 ± 0.8 |
| C=C(C)CNC/C(O)=C(/C)Br | 28.4 ± 0.8 |
| C=C(O)C(C)(Br)C(C)(C)C=N | 20.4 ± 0.8 |
| CC1(C)CNCC1(C)Br.[C-]#[O+] | 7.0 ± 0.8 |
| C/C(Br)=C(\[O-])C/[NH+]=C/C(C)C | 51.9 ± 0.8 |
| C=C(C)CNCC(=O)C(C)Br | 20.8 ± 0.8 |

From C=N[C@H]1S[C@@H]1C

| product | reaction energy (kcal/mol) |
|---|---|
| C/N=C\C(C)=S | 4.6 ± 0.4 |
| C=N/C=C(/C)S | -1.5 ± 0.4 |
| C=N[CH-]/[S+]=C\C | 36.2 ± 0.4 |
| C=NCC(C)=S | 2.9 ± 0.4 |
| C=N/C(S)=C/C | 1.9 ± 0.4 |
| C=CC(S)N=C | 8.9 ± 0.4 |

From NC1=COCC1.O=C1NN=C1Cl

| product | reaction energy (kcal/mol) |
|---|---|
| N=C1CCO[C@H]1[C@]1(Cl)NNC1=O | -35.3 ± 0.8 |
| N=C1CCO[C@H]1[C@@]1(O)NN=C1Cl | -20.5 ± 0.8 |
| NC1=CCO[C@H]1O[C@@H]1NN=C1Cl | -9.7 ± 0.8 |
| N=C1CCO[C@H]1O[C@@H]1NN=C1Cl | -9.2 ± 0.8 |